Computed reactions and their energies (electronic energies, gas phase; products apart; machine-learned potential, ±0.6 kcal/mol)

reactant: CC(=S)[C:1](C=N)([NH2:2])[OH:3]
product: CC(=S)[C:1](C=N)=[O:3].[NH3:2]
bonds: broken C1-N2, O3-H4; formed N2-H4
reaction energy: 12 kcal/mol

reactant: CC(=S)[C:1](C=N)([NH2:2])[OH:3]
product: CC(=S)[C:1](C=N)=[NH:2].[OH2:3]
bonds: broken C1-O3, N2-H4; formed O3-H4
reaction energy: 12 kcal/mol

reactant: N[C:3](O)(C=[NH:4])[C:2](=S)[CH3:1]
product: N/[C:3](O)=C\[NH2:4].S=[C:2]=[CH2:1]
bonds: broken C1-H5, C2-C3; formed N4-H5
reaction energy: 30 kcal/mol

reactant: C[C:1](=S)[C:2](N)(C=N)[OH:3]
product: C[CH:1]=S.N=C[C:2](N)=[O:3]
bonds: broken C1-C2, O3-H4; formed C1-H4
reaction energy: 1 kcal/mol